Isomers by computed energy, kcal/mol (gas phase, no zero-point energy; best shapes found; machine-learned potential)

isomer,energy
C=C1C(=S)NCC1N,0.0
C[C@]12N[C@H]1CNC2=S,8.3 ± 0.6
C=C(C=N)C(=S)NC,8.7 ± 0.6
C=C1C(S)=NCC1N,10.6 ± 0.6
C=C(C=S)C(N)C=N,26.1 ± 0.6
CC1=C([S-])[NH+]=CC1N,26.6 ± 0.6
C=C1C(=S)[NH2+]C[C-]1N,63.5 ± 2.1

---

isomer,energy
CC#CC(C)(C)Cl,0.0
C=C=C(Cl)C(C)C,4.3 ± 0.5
CC1=C(C)C1(C)Cl,9.4 ± 0.5
CC(C)(C)C#CCl,10.0 ± 0.5
CC1=C(Cl)C1(C)C,19.8 ± 0.5
CC(C)=C(C)[C]Cl,41.2 ± 2.1

---

isomer,energy
O=C=C1CCS/C1=C/F,0.0
O=C1[C@]23CCS[C@@]12[C@@H]3F,29.1 ± 0.6
[O-]/C=C1/CC=[S+]/C1=C/F,48.0 ± 2.1
[O+]#CC(=C=CF)CC[S-],77.3 ± 2.1

---

isomer,energy
N#CC(=O)C(=C=S)C#N,0.0
O=C1SC2=C=C=NN=C12,72.9 ± 0.7
O=C=C1N=NC#CC1=S,85.0 ± 0.7

---

isomer,energy
C[C@]1(O)CN=C(N)[C@@H](Cl)S1,0.0
CC1(O)CNC(N)=C(Cl)S1,3.6 ± 0.7
CC(=O)CN/C(N)=C(\S)Cl,11.7 ± 0.7
CC(=O)CNC(N)C(=S)Cl,16.3 ± 0.7
C=C(O)CNC(N)C(=S)Cl,27.8 ± 0.7

---

isomer,energy
C=CC(O)C(C)(C)C,0.0
CC(C)(C)/C=C/CO,0.9 ± 0.3
CC(C)(C)CC1CO1,11.5 ± 0.3